Easiest reactions found, calculated (gas phase, electronic energies; relative to the pair in contact; products in contact)

reaction, barrier, reaction energy (kJ/mol)
C=[O+]C.O=CCCl >> COC/[O+]=C\CCl  21 ± 2  -1 ± 2
O=CCO.[C-]#N >> N#CC([O-])CO  52 ± 2  8 ± 2
O=CCO.[C-]#N >> O/C=C\O.[C-]#N  99 ± 2  9 ± 2
O=CCO.[C-]#N >> N#CCC([O-])O  179 ± 2  -19 ± 2
O=CCO.[C-]#N >> OCC1N=[C-]O1  227 ± 2  214 ± 2
C[O-].O=CCc1ccco1 >> CO.O=CCc1cc[c-]o1  8 ± 2  0 ± 2
C[O-].O=CCc1ccco1 >> CO.O=CCc1c[c-]co1  43 ± 2  39 ± 2
C[O-].O=CCc1ccco1 >> CO/C=C/C=C(\[O-])CC=O  149 ± 2  -92 ± 2
C=C[O-].CC(=O)c1ccc(N)cc1 >> C=CO.CC([O-])=C1C=CC(=N)C=C1  3 ± 4  -3 ± 4
C=C[O-].CC(=O)c1ccc(N)cc1 >> C=COC(C)=O.Nc1cc[c-]cc1  277 ± 4  253 ± 4
O=CCc1ccc(Cl)cc1.[OH-] >> O.O=CCc1[c-]cc(Cl)cc1  38 ± 3  26 ± 3
O=CC[SiH3].[C-]#N >> C#N.[O-]/C=C\[SiH3]  36 ± 2  -23 ± 2
NCC=O.[F-] >> F.N/C=C\[O-]  13 ± 1  2 ± 2
NCC=O.[F-] >> F.N=CC[O-]  125 ± 2  59 ± 2
NCC=O.[F-] >> C#C[O-].F.N  266 ± 2  15 ± 2
NCC=O.[F-] >> NC([O-])CF  281 ± 2  64 ± 2
NCC=O.[F-] >> NCF.[CH-]=O  284 ± 1  208 ± 2
C=[O+]C.O=CCC(F)(F)F >> C/[O+]=C\OCCC(F)(F)F  191 ± 3  -99 ± 3
C=[O+]C.O=CCC(F)(F)F >> C/[O+]=C\CC(F)(F)F.C=O  225 ± 3  43 ± 3
C=[O+]C.O=CCC(F)(F)F >> C/[O+]=C/CC(F)(F)F.C=O  226 ± 3  16 ± 3
C=[O+]C.O=CCC(F)(F)F >> C=O.CF.O=CC[C+](F)F  255 ± 3  181 ± 3